Calculated relative energies of isomers, kcal/mol (electronic energies, gas phase; best shapes found; ±0.6 kcal/mol)

isomer,energy
CC(C)CNC(=O)O,0.0
CC(CO)CNC=O,20.6
C[C@@H]1CN[C@@H](O)OC1,28.1
CC(CO)C/N=C/O,33.7
C=C(C)CNC(O)O,37.9
C[C-]1C[NH2+]C(O)OC1,100.8